Computed reactions, easiest found (gas phase, no zero-point energy; products apart; closed-shell steps only; machine-learned potential)

**C=C(O)C(C)C(=S)CC**

| product | barrier (kcal/mol) | reaction energy (kcal/mol) |
|---|---|---|
| CC[C@@]1(S)CC(=O)[C@H]1C | 37.9 ± 0.6 | -4.0 ± 0.6 |
| C/C=C(/S)CC.C=C=O | 39.1 ± 0.7 | 20.7 ± 0.6 |
| C/C=C(\S)C(C)C(C)=O | 52.3 ± 0.6 | -8.7 ± 0.6 |
| CCC(=S)C(C)C(C)=O | 59.4 ± 0.7 | -10.2 ± 0.6 |
| C=C(O)C(C)/C(S)=C/C | 63.6 ± 0.6 | 2.8 ± 0.6 |
| C=C=O.CCC(=S)CC | 88.8 ± 0.6 | 17.8 ± 0.6 |

**BC(CC)(CO)CO**

| product | barrier (kcal/mol) | reaction energy (kcal/mol) |
|---|---|---|
| [BH3-]C(C=[OH+])(CC)CO | 15.0 ± 0.6 | 11.5 ± 0.6 |
| BC.C=C(CO)CO | 39.2 ± 0.6 | 19.7 ± 0.6 |
| BCCC(CO)CO | 65.7 ± 0.6 | -1.4 ± 0.6 |

**C[C@@]1(O)C[C@H](O)N=C(Cl)C1=O**

| product | barrier (kcal/mol) | reaction energy (kcal/mol) |
|---|---|---|
| CC(O)(CC=O)C(=O)C(=N)Cl | 47.7 ± 0.8 | 6.6 ± 0.8 |
| C[C@@]1(O)C[C@H]2N=C(Cl)[C@]1(O)O2 | 66.9 ± 0.8 | 6.4 ± 0.8 |
| C=C1CC(O)N=C(Cl)C1=O.O | 71.2 ± 0.8 | 15.0 ± 0.8 |
| C[C@@]1(O)C[C@@H](/N=C/Cl)OC1=O | 73.4 ± 0.8 | -6.7 ± 0.8 |
| CC1(O)CC(O)=NC(Cl)=C1O | 75.5 ± 2.2 | -5.5 ± 0.8 |
| CC(C)(O)C(=O)/C(Cl)=N\C=O | 92.7 ± 0.8 | 7.8 ± 0.8 |

**CC(C)=C(CN)ON**

| product | barrier (kcal/mol) | reaction energy (kcal/mol) |
|---|---|---|
| CC(C)C1(ON)CN1 | 69.4 ± 0.6 | 7.8 ± 0.6 |

**N[C@@H]1OC[C@@]1(Br)CCC=O**

| product | barrier (kcal/mol) | reaction energy (kcal/mol) |
|---|---|---|
| C=O.N/C=C(\Br)CCC=O | 43.4 ± 0.7 | 12.8 ± 0.7 |
| N=CC(Br)(CO)CCC=O | 60.4 ± 0.7 | -6.5 ± 0.7 |

**NCSC1(F)CC=N1**

| product | barrier (kcal/mol) | reaction energy (kcal/mol) |
|---|---|---|
| C=C/N=C(/F)SCN | 36.7 ± 0.6 | -7.7 ± 0.6 |
| C=N.FC1(S)CC=N1 | 39.7 ± 0.6 | 25.2 ± 0.6 |
| FC1=NCC1.NC=S | 41.0 ± 0.6 | 3.0 ± 0.6 |
| C#N.C=C(F)SCN | 57.8 ± 2.1 | 6.4 ± 0.6 |
| F.NCSC1=CC=N1 | 66.8 ± 0.6 | 48.1 ± 0.6 |
| [C-]#[N+]C(C)(F)SCN | 79.0 ± 0.6 | -3.1 ± 0.6 |

**NC(=S)N1C=C1N**

| product | barrier (kcal/mol) | reaction energy (kcal/mol) |
|---|---|---|
| N/C([S-])=N/C=C=[NH2+] | 5.2 ± 0.5 | -17.9 ± 0.5 |
| N=C([S-])N1CC1=[NH2+] | 16.4 ± 0.5 | -7.5 ± 0.5 |
| Nc1csc(N)n1 | 20.3 ± 0.5 | -73.4 ± 0.5 |
| N=C(S)N1C=C1N | 42.6 ± 0.5 | 12.8 ± 0.5 |

**CCC(OC)SN=N**

| product | barrier (kcal/mol) | reaction energy (kcal/mol) |
|---|---|---|
| CCC=S.CO.N#N | 17.0 ± 0.6 | -38.9 ± 0.6 |
| CCC(S)OC.N#N | 25.9 ± 0.6 | -56.5 ± 0.6 |

**BC/C(C)=C(/C)C(S)S**

| product | barrier (kcal/mol) | reaction energy (kcal/mol) |
|---|---|---|
| B/C=C(C)/C(C)=C/S.S | 43.7 ± 0.6 | 10.6 ± 0.6 |
| BC[C@@H](C)[C@]1(C)S[C@H]1S | 55.0 ± 0.6 | -1.4 ± 0.7 |

**O=C(O)C\C=C/C=C/C=C/Cl**

| product | barrier (kcal/mol) | reaction energy (kcal/mol) |
|---|---|---|
| O=C(O)/C=C/C=C\C/C=C/Cl | 39.7 ± 0.8 | 2.9 ± 0.8 |
| O=C1CC=CCC(/C=C/Cl)O1 | 67.8 ± 0.8 | 3.5 ± 0.8 |
| C\C=C/C=C/C=C/Cl.O=C=O | 79.8 ± 0.8 | -6.1 ± 0.8 |
| O[C@@]12C[C@@H](C=C[C@H]1/C=C/Cl)O2 | 82.2 ± 0.8 | 24.9 ± 0.8 |
| O=C(O)C[C@@H]1[C@H](Cl)[C@H]2[C@@H]3[C@@H]1[C@H]23 | 92.5 ± 0.8 | 10.6 ± 0.8 |

**C=C/C=C\C=C/C(=C)C**

| product | barrier (kcal/mol) | reaction energy (kcal/mol) |
|---|---|---|
| C=CC1C=CC=C(C)C1 | 35.5 ± 0.4 | -16.0 ± 0.4 |
| C=C(C)C=C=C/C=C\C | 40.5 ± 0.4 | 10.5 ± 0.4 |
| C=C[C@@H]1C=C[C@@H]2C[C@]12C | 52.4 ± 2.0 | -3.4 ± 0.4 |
| C=C(C)[C@@H]1C=C[C@H]2C[C@H]21 | 56.6 ± 2.0 | -4.1 ± 0.4 |

**CC1=CC[C@@H](C)[C@@H](C)NC1**

| product | barrier (kcal/mol) | reaction energy (kcal/mol) |
|---|---|---|
| C=C[C@@H](C)CN[C@H](C)C=C | 70.4 ± 0.7 | 21.5 ± 0.7 |
| C[C@@H]1CC[C@@]2(C)CN2[C@@H]1C | 91.5 ± 0.7 | 7.7 ± 0.7 |
| C=CNC/C(C)=C\CCC | 105.4 ± 0.7 | 14.7 ± 0.7 |